Computed reactions, easiest found (gas phase, electronic energies; products apart; closed-shell steps only; ±2 kJ/mol)

{"reactant": "CCN/C=C\\CC(F)CN", "reactions_kj_mol": [{"product": "CCN[C@@H]1CC[C@H](F)CN1", "reaction_energy": -59, "barrier": 264}, {"product": "C=N.CCN/C=C\\CCF", "reaction_energy": 106, "barrier": 470}]}
{"reactant": "C=NC(C)=C=C(C)F", "reactions_kj_mol": [{"product": "CC1=NC/C1=C(/C)F", "reaction_energy": -62, "barrier": 117, "type": "ring closure (ring of 4)"}, {"product": "C#N.CC#CC(C)F", "reaction_energy": 12, "barrier": 190, "type": "loss of hydrogen cyanide"}, {"product": "CC#C/C(C)=N\\CF", "reaction_energy": -23, "barrier": 218, "type": "[1,5] shift of a group"}, {"product": "C/N=C(/C)C1=C(F)C1", "reaction_energy": 92, "barrier": 229}, {"product": "CC/N=C(/C)C#CF", "reaction_energy": 61, "barrier": 329, "type": "[1,5] shift of a group"}]}
{"reactant": "CC(=O)[SiH](N)O", "reactions_kj_mol": [{"product": "C[C@@]1(O)O[Si@@H]1N", "reaction_energy": 132, "barrier": 191}, {"product": "CC=O.[NH2+]=[Si-]O", "reaction_energy": 125, "barrier": 234, "type": "loss of acetaldehyde"}, {"product": "CC(=O)[Si](N)=O.[H][H]", "reaction_energy": 164, "barrier": 249, "type": "loss of hydrogen"}, {"product": "C/C(O)=[Si](/N)O", "reaction_energy": 165, "barrier": 266, "type": "[1,3] hydrogen shift"}, {"product": "C=C(O)[SiH](N)O", "reaction_energy": 27, "barrier": 285, "type": "[1,3] hydrogen shift"}, {"product": "CC(=O)[Si](=N)O.[H][H]", "reaction_energy": 235, "barrier": 320, "type": "loss of hydrogen"}]}